Computed barriers and reaction energies (gas phase, electronic energies; reactants and products apart; closed-shell steps only; ±0.7 kcal/mol)

C/C(=N\N)N[BH2:3].CC(CO)[CH2:1][Cl:2]>>C/C(=N\N)N[BH:3][Cl:2].CC(CO)[CH3:1]
broken C1-Cl2, B3-H4; formed C1-H4, Cl2-B3
barrier 59.1 kcal/mol, ΔE = -32.7 kcal/mol


CC(=[O:1])[CH2:2]C(=N)[C:3](C)=[O:4]>>CC1=[CH:2]C(=N)[C:3](C)([OH:4])[O:1]1
broken C2-H5; formed O1-C3, O4-H5
barrier 42.1 kcal/mol, ΔE = -0.1 kcal/mol

CC(=O)CC(C(=O)[CH3:2])=[NH:1]>>CC(=O)CC(C([O-])=[CH2:2])=[NH2+:1]
broken C2-H3; formed N1-H3
barrier 45.6 kcal/mol, ΔE = 23.1 kcal/mol

C[C:3](C(=N)CC([CH3:1])=[O:2])=[O:4]>>C[C:3]1([OH:4])C(=N)CC(=[CH2:1])[O:2]1
broken C1-H5; formed O2-C3, O4-H5
barrier 49.1 kcal/mol, ΔE = 9.8 kcal/mol

C[C:1](CC(=N)C([CH3:3])=[O:4])=[O:2]>>C[C:1]1([OH:2])CC(=N)C(=[CH2:3])[O:4]1
broken C3-H5; formed C1-O4, O2-H5
barrier 50.5 kcal/mol, ΔE = 6.1 kcal/mol

CC(=O)CC(=N)C([CH3:1])=[O:2]>>CC(=O)CC(=N)C(=[CH2:1])[OH:2]
broken C1-H3; formed O2-H3
barrier 72.0 kcal/mol, ΔE = 9.6 kcal/mol

CC(=O)C(=N)[CH2:3][C:2](=O)[CH3:1]>>CC(=O)C(=N)[CH3:3].O=[C:2]=[CH2:1]
broken C1-H4, C2-C3; formed C3-H4
barrier 88.8 kcal/mol, ΔE = 27.0 kcal/mol


CC(C)/C(=C/C=[CH2:1])[O:2][C:3]#N>>CC(C)C(/C=C\[CH2:1][C:3]#N)=[O:2]
broken O2-C3; formed C1-C3
barrier 29.1 kcal/mol, ΔE = -27.3 kcal/mol

C=C/C=[C:1](\[O:2]C#[N:3])[CH:4](C)C>>C(=[O:2])=[NH:3].C=CC=[C:1]=[C:4](C)C
broken C1-O2, C4-H5; formed N3-H5
barrier 51.4 kcal/mol, ΔE = 2.9 kcal/mol

C=[CH:1]/C=C(/C(C)C)[O:2][C:3]#N>>C=[C:1]=CC(C(C)C)=[O:2].N#[CH:3]
broken C1-H4, O2-C3; formed C3-H4
barrier 67.8 kcal/mol, ΔE = 13.0 kcal/mol

CC(/[C:2](=C/C=[CH2:1])OC#N)[CH3:3]>>C[C@@H]1[C@@:2](/C=C\[CH3:1])(OC#N)[CH2:3]1
broken C3-H4; formed C1-H4, C2-C3
barrier 75.4 kcal/mol, ΔE = 10.3 kcal/mol